Easiest reactions found, calculated (gas phase, no zero-point energy; reactants and products apart; closed-shell steps only)

**C/C=C(/C)N(S)NC**
- C/C=C(C)\N=N\C.S: barrier 103 ± 2 kJ/mol; reaction energy -16 ± 2 kJ/mol
- C/C=C(/C)N([S-])[NH2+]C: barrier 137 ± 2 kJ/mol; reaction energy 83 ± 2 kJ/mol
- CN/N=C(\C)C(C)S: barrier 146 ± 9 kJ/mol; reaction energy -101 ± 2 kJ/mol
- C=N.CC/C(C)=N/S: barrier 148 ± 3 kJ/mol; reaction energy -59 ± 2 kJ/mol
- C=N.CC/C(C)=N\S: barrier 192 ± 3 kJ/mol; reaction energy -56 ± 2 kJ/mol
- CC/C(C)=[N+](/[S-])NC: barrier 223 ± 2 kJ/mol; reaction energy -49 ± 2 kJ/mol

* * *

**CC[C@@H](C)[C@@]1(Cl)C=NCC1**
- CCC(C)C1=CN=CC1.Cl: barrier 184 ± 3 kJ/mol; reaction energy 62 ± 3 kJ/mol

* * *

**C=CC(=C)F.CC(N)C(=N)N**
- C[C@@H](N)[C@@]1(N)CC(F)=CCN1: barrier 161 ± 3 kJ/mol; reaction energy -85 ± 3 kJ/mol
- C=C[C@@](C)(F)NC(=N)[C@@H](C)N: barrier 174 ± 3 kJ/mol; reaction energy -82 ± 3 kJ/mol
- C=C[C@@H](F)CNC(=N)[C@H](C)N: barrier 194 ± 3 kJ/mol; reaction energy -59 ± 3 kJ/mol
- C/C=C(/F)CNC(C)C(=N)N: barrier 203 ± 3 kJ/mol; reaction energy -58 ± 3 kJ/mol
- C=C(F)[C@@H](C)NC(=N)[C@@H](C)N: barrier 280 ± 3 kJ/mol; reaction energy -75 ± 3 kJ/mol

* * *

**CCC1=C(C)B(N)C1C**
- CCC(CC)=C(C)B=N: barrier 283 ± 3 kJ/mol; reaction energy 25 ± 3 kJ/mol
- C[C@@H]1B(N)[C@@]2(C)[C@H]1[C@@H]2C: barrier 288 ± 3 kJ/mol; reaction energy 38 ± 3 kJ/mol
- C/C=C(\CC)C(C)B=N: barrier 305 ± 3 kJ/mol; reaction energy 43 ± 3 kJ/mol
- CC[C@@H]1[C@H]2CB(N)[C@@]12C: barrier 338 ± 9 kJ/mol; reaction energy 38 ± 3 kJ/mol

* * *

**C=C(N)OC.S=C1CCS1**
- COC(=N)CC1(S)CCS1: barrier 49 ± 3 kJ/mol; reaction energy -94 ± 3 kJ/mol
- COC(=N)CSC1CCS1: barrier 121 ± 3 kJ/mol; reaction energy -81 ± 3 kJ/mol

* * *

**CCC(C)(C)C(=O)C(=O)O**
- CCC(C)(C)C1(O)OC1=O: barrier 133 ± 2 kJ/mol; reaction energy 108 ± 2 kJ/mol
- CCC(C)(C)C(=O)O.[C-]#[O+]: barrier 248 ± 2 kJ/mol; reaction energy -13 ± 2 kJ/mol
- C=C(C)CC.O=CC(=O)O: barrier 322 ± 2 kJ/mol; reaction energy 119 ± 2 kJ/mol
- CC1(C)CCC(=O)C1=O.O: barrier 345 ± 2 kJ/mol; reaction energy 61 ± 2 kJ/mol

* * *

**CCC(N)(C[SiH2]CN)OC**
- CCC(=N)C[SiH2]CN.CO: barrier 215 ± 3 kJ/mol; reaction energy 44 ± 3 kJ/mol
- C/C=C(\N)C[SiH2]CN.CO: barrier 234 ± 3 kJ/mol; reaction energy 71 ± 3 kJ/mol
- C[CH-]C([NH3+])(C[SiH2]CN)OC: barrier 321 ± 3 kJ/mol; reaction energy 303 ± 3 kJ/mol
- CC.COC(=N)C[SiH2]CN: barrier 396 ± 3 kJ/mol; reaction energy 27 ± 3 kJ/mol

* * *

**CC1(F)CP1O.COPN**
- COPNP(O)CC(C)F: barrier 229 ± 3 kJ/mol; reaction energy -153 ± 3 kJ/mol

* * *

**CC(=O)C(O)F.N#CC1(O)CC1**
- C/C(OC(=N)C1(O)CC1)=C(/O)F: barrier 172 ± 4 kJ/mol; reaction energy 19 ± 4 kJ/mol

* * *

**C[C@@H]1CN(Cl)C[C@@H]1S**
- C[C@@H]1CN=C[C@@H]1S.Cl: barrier 206 ± 9 kJ/mol; reaction energy -63 ± 2 kJ/mol
- CCCN(Cl)CC=S: barrier 304 ± 2 kJ/mol; reaction energy 67 ± 2 kJ/mol

* * *

**N[C@@H]1[C@@H]2C=NO[C@]12F**
- N[C@@H](C(=O)F)[C@@H]1C=N1: barrier 132 ± 9 kJ/mol; reaction energy -108 ± 2 kJ/mol
- N=CC1(F)CC=NO1: barrier 144 ± 9 kJ/mol; reaction energy -81 ± 2 kJ/mol
- N/C=C(F)\C=C/N=O: barrier 151 ± 2 kJ/mol; reaction energy 62 ± 2 kJ/mol
- N=CC1(F)C=CNO1: barrier 170 ± 2 kJ/mol; reaction energy -22 ± 2 kJ/mol

* * *

**CC/C(S)=C(\C)C[SiH3]**
- C=C(C)C(=S)CC.[SiH4]: barrier 210 ± 2 kJ/mol; reaction energy 110 ± 2 kJ/mol
- CCC1=C(C)C[SiH2]S1.[H][H]: barrier 214 ± 2 kJ/mol; reaction energy -26 ± 2 kJ/mol
- CCC(=S)/C(C)=C\[SiH3].[H][H]: barrier 229 ± 2 kJ/mol; reaction energy 136 ± 2 kJ/mol
- C=C(C[SiH3])C(=S)CC.[H][H]: barrier 316 ± 2 kJ/mol; reaction energy 134 ± 2 kJ/mol
- CC=C=C(C)C[SiH3].S: barrier 338 ± 2 kJ/mol; reaction energy 140 ± 2 kJ/mol